Calculated reactions (electronic energies, gas phase; closed-shell steps only; machine-learned potential, ±0.6 kcal/mol)

Reactions of C[C@@H](F)C(=O)[C@@H](Cl)C=O

| product | barrier (kcal/mol) | kind |
|---|---|---|
| CC(F)/C(O)=C(\Cl)C=O | 60.0 | [1,3] hydrogen shift |
| C=CC(=O)C(Cl)C=O.F | 62.7 | loss of hydrogen fluoride |
| CC(F)C(=O)/C(Cl)=C\O | 63.5 | [1,3] hydrogen shift |
| C/C(F)=C1/O[C@H](O)[C@@H]1Cl | 65.0 |  |